Calculated relative energies of isomers, kJ/mol (gas phase, electronic energies; best shapes found)

N/C(CS)=N\CBr  0
CC(=N)N(S)CBr  51 ± 2
C/C(N)=[N+](\[S-])CBr  65 ± 2
C=C(N)N(S)CBr  90 ± 2
C=C([NH-])[NH+](S)CBr  320 ± 2

C[C+]1CCC(CF)C1  0
CC1CC[C+](CF)C1  42 ± 2
CC1(CF)C[CH+]CC1  58 ± 2
FCC1CC[CH+]CC1  59 ± 2
C[C@@H]1[CH+]C[C@@H](CF)C1  60 ± 2
C[C@@H]1CC[C@@H]([CH+]F)C1  65 ± 2
C[C@@H]1C[CH+][C@@H](CF)C1  83 ± 2

CCP(Br)CN  0
CP(CN)CBr  69 ± 2
C=P(C)(N)CBr  101 ± 2

NCCCCCN[N+](=O)[O-]  0
NCCCCC/N=[N+](\[O-])O  34 ± 3
N=[N+]([O-])OCCCCCN  61 ± 3

C=C=NCCNC  0
CNCC1CC1=N  34 ± 2
C=C1NC1CNC  57 ± 2
CNC[C@@H]1[C@H]2CN12  79 ± 2

COC(=C=CO)CO  0
COC=C=C(O)CO  1 ± 1
C#CC(O)(CO)OC  3 ± 1

C=C(C)OC(=C)C(=C)C  0
C=C(C)OC1=C(C)CC1  29 ± 2
C=C1CCC12OC2(C)C  38 ± 2

CC(=O)OCCCCN=[N+]=[N-]  0
CC(=O)OCCC/C=N/N=N  41 ± 3
CC(=O)OCCC/C=N\N=N  53 ± 3

N#C/C=C\NCCC#N  0
N#C/C=C/NCCC#N  4 ± 3
N#CC/C=N/CCC#N  11 ± 3
N#CC/C=N/CC=C=N  127 ± 3
C=C=NC(CC#N)N=C  143 ± 3

CC[C@@H]1N=C(CO)C[C@H]1C  0
CC[C@@H]1N[C@@]2(CO2)C[C@H]1C  84 ± 3
C/C=C\C(CO)/N=C/CC  103 ± 3